Calculated start, saddle point and product (electronic energies, gas phase; from a machine-learned potential, ±0.5 kcal/mol)

COC(C)(Cl)C[SiH3] → C=C(C)OC.[SiH3]Cl

Start (Å)
C 1.35 -1.80 0.72
O 0.86 -0.77 -0.14
C -0.10 0.07 0.38
C 0.26 0.67 1.73
Cl -1.67 -0.88 0.65
C -0.38 1.11 -0.68
Si -1.05 0.47 -2.32
H 1.96 -2.44 0.09
H 1.97 -1.39 1.52
H 0.53 -2.38 1.14
H 0.36 -0.10 2.49
H -0.52 1.36 2.04
H 1.20 1.21 1.63
H 0.57 1.63 -0.86
H -1.08 1.85 -0.28
H -0.72 1.48 -3.35
H -2.52 0.34 -2.25
H -0.45 -0.82 -2.70

Saddle point (Å), 26.9 kcal/mol above the start
C 1.58 -1.54 1.08
O 1.39 -0.58 0.03
C 0.55 0.40 0.20
C 0.07 0.76 1.56
Cl -1.71 -1.30 -0.04
C 0.15 1.09 -0.94
Si -1.52 0.07 -1.88
H 2.31 -2.24 0.70
H 1.96 -1.07 1.98
H 0.63 -2.05 1.26
H -0.27 -0.10 2.12
H -0.74 1.48 1.49
H 0.91 1.23 2.09
H 0.79 0.98 -1.80
H -0.26 2.07 -0.78
H -1.33 1.26 -2.79
H -3.00 0.17 -1.79
H -0.95 -1.01 -2.69

Product (Å), -5.0 kcal/mol from the start
C 1.38 -1.55 0.83
O 1.37 -0.54 -0.17
C 0.81 0.67 0.14
C 0.51 0.98 1.58
Cl -2.33 -1.08 0.20
C 0.59 1.53 -0.86
Si -2.10 -0.56 -1.77
H 1.85 -2.41 0.37
H 1.95 -1.25 1.70
H 0.37 -1.82 1.13
H -0.20 0.28 2.00
H 0.09 1.98 1.64
H 1.42 0.95 2.18
H 0.84 1.26 -1.87
H 0.19 2.51 -0.66
H -2.34 0.88 -1.91
H -3.10 -1.32 -2.54
H -0.74 -0.93 -2.20

Bond lengths, start to saddle to product (Å; atoms in order): C3–Cl5 1.85, 2.83, 3.60; C6–Si7 1.89, 2.17, 3.53; Cl5–Si7 3.32, 2.31, 2.06


N=CCC(O)C=O → C=CN.O=CC=O

Start (Å)
N -1.33 0.89 0.66
C -1.42 -0.12 -0.11
C -0.22 -0.67 -0.82
C 1.07 0.04 -0.43
O 1.06 1.42 -0.70
C 1.41 -0.23 1.03
O 1.26 -1.30 1.56
H -2.22 1.13 1.07
H -2.37 -0.63 -0.30
H -0.38 -0.59 -1.90
H -0.13 -1.73 -0.58
H 1.89 -0.38 -1.02
H 0.32 1.78 -0.19
H 1.84 0.64 1.57

Saddle point (Å), 33.4 kcal/mol above the start
N -1.34 1.33 -0.15
C -1.32 0.02 -0.05
C -0.39 -0.69 -0.83
C 1.22 0.05 -0.28
O 1.14 1.33 -0.28
C 1.42 -0.61 1.06
O 1.94 -1.70 1.22
H -1.83 1.85 0.56
H -1.90 -0.46 0.73
H -0.29 -0.34 -1.85
H -0.38 -1.77 -0.72
H 1.81 -0.45 -1.06
H -0.38 1.69 -0.44
H 1.06 -0.00 1.92

Product (Å), +20.2 kcal/mol from the start
N -1.53 1.28 -0.21
C -1.42 -0.09 -0.09
C -0.79 -0.91 -0.95
C 1.75 0.31 -0.13
O 1.47 1.48 -0.17
C 1.57 -0.50 1.14
O 2.10 -1.57 1.29
H -1.67 1.77 0.65
H -1.93 -0.51 0.77
H -0.31 -0.52 -1.84
H -0.81 -1.97 -0.80
H 2.19 -0.25 -0.97
H -0.84 1.72 -0.79
H 0.98 0.00 1.93

Bond lengths, start to saddle to product (Å; atoms in order): C3–C4 1.52, 1.86, 2.93; O5–H13 0.97, 1.57, 2.40; N1–H13 2.05, 1.07, 1.01